Computed reactions, easiest found (electronic energies, gas phase; products apart, ions in contact; from a machine-learned potential, ±3 kJ/mol)

reaction, barrier, reaction energy (kJ/mol)
CCC(C)=C=CC#CS -> CCC(C)C1=CC1=C=S | 166 | 60
CCC(C)=C=CC#CS -> CCC(C)=C=CC=C=S | 174 | -55
CCC(C)=C=CC#CS -> C=C(CC)C1=CC/1=C\S | 219 | 31
CCC(C)=C=CC#CS -> C=C.CC#CCC#CS | 254 | 129
CC(=O)C1C=C[NH+]=C1CCl -> CC(=O)C1(CCl)C=CC=[NH+]1 | 45 | 2
CC(=O)C1C=C[NH+]=C1CCl -> C=C1C=CC=[NH+]1.CC(=O)Cl | 81 | -7
CC(=O)C1C=C[NH+]=C1CCl -> CC(=[OH+])C1C=CN/C1=C\Cl | 102 | 90
CC(=O)C1C=C[NH+]=C1CCl -> CC(=[OH+])C1C=CN=C1CCl | 222 | 107
CC(=O)C1C=C[NH+]=C1CCl -> C=C(O)C1C=C[NH+]=C1CCl | 307 | 36